[R]CBr with methanol: computed barriers for 5 substituents R (gas phase, no zero-point energy; reactants and products apart; closed-shell steps only; lowest routes found; machine-learned potential, ±0.4 kcal/mol)

R = acetyl: CC(=O)CBr.CO → Br.COCC(C)=O

| R | barrier (kcal/mol) | reaction energy (kcal/mol) |
|---|---|---|
| H | 50.8 | +5.7 |
| fluoro | 50.1 | -5.5 |
| acetyl | 51.2 | +3.4 |
| fluoromethyl | 51.8 | +4.6 |
| nitro | 55.0 | -4.2 |